[1,2] hydrogen shift, calculated (electronic energies, gas phase; closed-shell steps only; from a machine-learned potential)

(reaction energy, barrier; kcal/mol)
N#CC1OC=C1Br>>N#C[C-]1[O+]=CC1Br  39.9 ± 2.1  61.3 ± 0.5
CC#C/C=C1\N=CCO1>>CC#C/C=C1\N[C]CO1  29.2 ± 0.6  79.0 ± 0.6
C/C=C\N/C(C)=C/CC>>CC[C]N/C(C)=C/CC  31.0 ± 0.6  63.1 ± 0.6
C=C1CPSS1>>C=C1C=[PH2]SS1  41.5 ± 0.4  67.4 ± 0.5
CN/N=C(\C)C(C)F>>C/N=[NH+]/[C-](C)C(C)F  22.1 ± 0.6  69.2 ± 0.6
C=CCC#CO>>C=C/C=C\[C]O  17.2 ± 0.2  61.8 ± 0.2
FC1=NCC(CS)S1>>FC1=[NH+][CH-]C(CS)S1  50.2 ± 0.6  81.7 ± 0.6
CC1(C)CCO/C1=C\S>>CC1(C)CC[O+]=C1C[S-]  42.8 ± 0.6  45.3 ± 0.6
CC1=CC(Cl)=NCB1>>Cc1[bH-]c[nH+]c(Cl)c1  -14.0 ± 0.6  38.8 ± 0.6
CN(C)C1=NC(S)NC1>>CN(C)[C-]1CNC(S)=[NH+]1  46.9 ± 0.6  76.6 ± 0.6